Calculated reactions, lowest barriers found (gas phase, electronic energies; relative to separate molecules; products apart, ions in contact; closed-shell steps only)

Reactions of FC1(Br)C=C(Br)C1=S
  F/C(Br)=C/C(Br)=C=S   activation energy 33.9 ± 0.6 kcal/mol   ΔE +4.5 ± 0.6 kcal/mol  (ring opening)
  FC1=CC(Br)=C1SBr   activation energy 53.3 ± 2.1 kcal/mol   ΔE +37.2 ± 0.6 kcal/mol  ([1,5] shift of a group)

Reactions of C/C(C=N)=N/C#N
  CC1=NC(=N)N=C1   activation energy 59.5 ± 0.5 kcal/mol   ΔE -9.7 ± 0.5 kcal/mol
  CC1=CNN=C=N1   activation energy 62.7 ± 0.6 kcal/mol   ΔE +55.0 ± 0.5 kcal/mol  (ring closure (ring of 6))
  C/C=N/C#N.[C-]#[NH+]   activation energy 69.4 ± 0.5 kcal/mol   ΔE +27.7 ± 0.5 kcal/mol
  C=C(C=N)NC#N   activation energy 71.4 ± 0.5 kcal/mol   ΔE -0.6 ± 0.5 kcal/mol  ([1,3] hydrogen shift)
  C[C@@]12N=C=N[C@@H]1N2   activation energy 77.3 ± 0.5 kcal/mol   ΔE +70.9 ± 0.5 kcal/mol

Reactions of FC1CSC/C(=C\Cl)O1
  C=C(CCl)OC(F)C=S   activation energy 56.1 ± 0.6 kcal/mol   ΔE +20.2 ± 0.6 kcal/mol
  O=C(CCl)CS/C=C/F   activation energy 56.3 ± 0.6 kcal/mol   ΔE +6.9 ± 0.6 kcal/mol
  O=C1CSC[C@@H](F)[C@H]1Cl   activation energy 77.8 ± 2.1 kcal/mol   ΔE -16.9 ± 0.6 kcal/mol  ([1,3] shift of a group)
  O=CCSC/C(F)=C\Cl   activation energy 78.0 ± 0.6 kcal/mol   ΔE +9.3 ± 0.6 kcal/mol
  OC(F)CSC=C=CCl   activation energy 86.2 ± 0.7 kcal/mol   ΔE +22.8 ± 0.6 kcal/mol

Reactions of C=CCCS[C@@H](C)[C@H](C)[SiH3]
  C=CC(C)[SiH3].C=CCCS   activation energy 68.6 ± 0.8 kcal/mol   ΔE +22.0 ± 0.7 kcal/mol
  C=CC=C.C[C@H]([SiH3])[C@H](C)S   activation energy 71.1 ± 0.8 kcal/mol   ΔE +18.7 ± 0.7 kcal/mol  (loss of butadiene)
  C[C@H]([SiH3])[C@]1(C)SCC[C@H]1C   activation energy 86.2 ± 0.8 kcal/mol   ΔE -21.0 ± 0.7 kcal/mol

Reactions of COCO/C(C)=[O+]\C
  CC(=O)OC[O+](C)C   activation energy 53.9 ± 0.4 kcal/mol   ΔE +8.1 ± 0.3 kcal/mol  ([1,5] shift of a group)
  C/C=[O+]/C.COC=O   activation energy 54.0 ± 0.3 kcal/mol   ΔE +6.2 ± 0.3 kcal/mol
  C=O.CO/C(C)=[O+]\C   activation energy 63.2 ± 0.4 kcal/mol   ΔE +5.0 ± 0.3 kcal/mol  (loss of formaldehyde)
  C=O.CC(=O)[O+](C)C   activation energy 74.9 ± 0.3 kcal/mol   ΔE +23.5 ± 0.3 kcal/mol  (loss of formaldehyde)
  C.C/[O+]=C1/COCO1   activation energy 88.6 ± 0.3 kcal/mol   ΔE +12.4 ± 0.3 kcal/mol  (loss of methane)

Reactions of CCCC(F)(PC)SC
  CCC/C(=P/C)SC.F   activation energy 45.4 ± 0.6 kcal/mol   ΔE +6.8 ± 0.6 kcal/mol  (loss of hydrogen fluoride)
  CCC/C(=P\C)SC.F   activation energy 45.9 ± 0.6 kcal/mol   ΔE +6.8 ± 0.6 kcal/mol  (loss of hydrogen fluoride)
  CC/C=C(\PC)SC.F   activation energy 53.0 ± 0.6 kcal/mol   ΔE +10.4 ± 0.6 kcal/mol  (loss of hydrogen fluoride)
  CC/C=C(/PC)SC.F   activation energy 54.8 ± 0.6 kcal/mol   ΔE +8.9 ± 0.6 kcal/mol  (loss of hydrogen fluoride)
  CCC/C(F)=P\C.CS   activation energy 58.8 ± 0.6 kcal/mol   ΔE +22.8 ± 0.6 kcal/mol  (loss of methanethiol)
  CCC/C(F)=P/C.CS   activation energy 62.7 ± 0.6 kcal/mol   ΔE +20.8 ± 0.6 kcal/mol  (loss of methanethiol)
  CC/C=C(\F)PC.CS   activation energy 69.6 ± 2.1 kcal/mol   ΔE +21.0 ± 0.6 kcal/mol  (loss of methanethiol)
  CCCC(C)(F)PSC   activation energy 72.1 ± 0.6 kcal/mol   ΔE -12.3 ± 0.6 kcal/mol
  C/P=C(\F)SC.CCC   activation energy 86.9 ± 2.1 kcal/mol   ΔE +24.9 ± 0.6 kcal/mol
  C/P=C(/F)SC.CCC   activation energy 98.0 ± 0.7 kcal/mol   ΔE +22.9 ± 0.6 kcal/mol

Reactions of C=C(C)CC(C)=C(C)C
  C=C(C)C1(C)CC1(C)C   activation energy 45.9 ± 0.4 kcal/mol   ΔE +6.1 ± 0.4 kcal/mol
  CC(C)=C(C)[C@@H]1C[C@H]1C   activation energy 79.5 ± 2.0 kcal/mol   ΔE +7.6 ± 0.4 kcal/mol
  CC1=C(C)CC(C)(C)C1   activation energy 86.9 ± 0.4 kcal/mol   ΔE -20.5 ± 0.4 kcal/mol

Reactions of C=C([SiH3])N(C=S)CC=O
  C=C1[SiH2]OCCN1C=S   activation energy 44.3 ± 0.6 kcal/mol   ΔE -37.5 ± 0.7 kcal/mol
  C=C1[SiH2]SCN1CC=O   activation energy 51.1 ± 0.6 kcal/mol   ΔE -21.3 ± 0.6 kcal/mol
  C1=[N+]2CCOC[C-]2[SiH2]S1   activation energy 64.6 ± 0.7 kcal/mol   ΔE -3.8 ± 0.7 kcal/mol
  C=COC/C([SiH3])=N\C=S   activation energy 66.5 ± 0.7 kcal/mol   ΔE +22.3 ± 0.6 kcal/mol  ([3,3] sigmatropic shift)
  C=COS/C=N/C(=C)[SiH3]   activation energy 66.9 ± 0.7 kcal/mol   ΔE +33.3 ± 0.6 kcal/mol  ([3,3] sigmatropic shift)
  [SiH3]C1COC=CN1C=S   activation energy 67.1 ± 0.6 kcal/mol   ΔE -5.0 ± 0.6 kcal/mol
  C=C([SiH3])N(C=S)/C=C/O   activation energy 67.9 ± 0.6 kcal/mol   ΔE +8.8 ± 0.6 kcal/mol  ([1,3] hydrogen shift)

Reactions of C1=N[C@@]23O[C@@]12S3.CNC(C)P
  CNC(C)[PH2]=C1C=NC(=O)S1   activation energy 5.3 ± 0.8 kcal/mol   ΔE -122.4 ± 0.8 kcal/mol
  CNC(C)[PH2]=C1C=NC(=S)O1   activation energy 12.2 ± 0.8 kcal/mol   ΔE -100.5 ± 0.8 kcal/mol

Reactions of CCC1(CSC)COC1=O
  C=C(CC)CSC.O=C=O   activation energy 44.9 ± 0.7 kcal/mol   ΔE -14.3 ± 0.7 kcal/mol  (retro-[2+2] cycloaddition)
  C=O.CCC(=C=O)CSC   activation energy 64.4 ± 0.7 kcal/mol   ΔE +37.3 ± 0.7 kcal/mol  (retro-[2+2] cycloaddition)
  C=C(CC)COC=O.C=S   activation energy 77.0 ± 0.8 kcal/mol   ΔE +32.7 ± 0.7 kcal/mol

Reactions of C[C@@H]1C[C@@]1(F)N(C)O
  CC1C=C1N(C)O.F   activation energy 59.4 ± 0.6 kcal/mol   ΔE +39.5 ± 0.6 kcal/mol  (loss of hydrogen fluoride)
  C=N[C@]1(F)C[C@H]1C.O   activation energy 66.6 ± 0.6 kcal/mol   ΔE -22.5 ± 0.6 kcal/mol  (loss of water)

Reactions of CC(N)=C=C=S
  CC(=N)C=C=S   activation energy 44.7 ± 0.4 kcal/mol   ΔE -4.4 ± 0.4 kcal/mol  ([1,3] hydrogen shift)
  CC(=N)C#CS   activation energy 67.4 ± 0.5 kcal/mol   ΔE +11.5 ± 0.4 kcal/mol  ([1,5] hydrogen shift)